Calculated start, saddle point and product (gas phase, no zero-point energy; ±3 kJ/mol)

CC#CO/C(=C/N(C)P)CC → CC=C=CN(C)P.CC=C=O

Reactant (Å):
C -1.904 4.362 -0.294
C -1.737 2.913 -0.391
C -1.600 1.721 -0.468
O -1.508 0.420 -0.598
C -0.362 -0.189 -0.058
C -0.558 -1.422 0.412
N 0.489 -2.267 0.855
C 0.100 -3.129 1.963
P 1.482 -2.926 -0.372
C 0.920 0.556 -0.174
C 1.347 0.761 -1.629
H -2.837 4.614 0.208
H -1.088 4.804 0.276
H -1.912 4.821 -1.280
H -1.571 -1.815 0.442
H -0.341 -2.529 2.757
H -0.623 -3.892 1.652
H 0.982 -3.631 2.353
H 2.491 -3.441 0.472
H 0.892 -4.213 -0.555
H 1.673 -0.001 0.379
H 0.802 1.528 0.312
H 0.589 1.318 -2.178
H 2.279 1.322 -1.674
H 1.497 -0.200 -2.118

Transition state (Å), 189 kJ/mol above it:
C -0.956 4.274 -0.189
C -1.178 2.817 -0.145
C -1.901 1.802 0.035
O -2.089 0.605 0.150
C -0.234 -0.205 0.136
C -0.578 -1.372 0.645
N 0.298 -2.460 0.829
C -0.229 -3.546 1.640
P 1.476 -2.774 -0.363
C 0.655 0.764 -0.279
C 1.144 0.791 -1.718
H -1.805 4.792 0.255
H -0.071 4.547 0.384
H -0.827 4.640 -1.206
H -1.599 -1.539 0.963
H -0.728 -3.140 2.519
H -0.937 -4.171 1.085
H 0.595 -4.171 1.974
H 2.406 -3.456 0.455
H 0.969 -3.989 -0.908
H 1.394 1.033 0.475
H -0.090 1.846 -0.203
H 0.307 0.671 -2.403
H 1.629 1.741 -1.938
H 1.854 -0.014 -1.899

Product (Å), at -19 kJ/mol:
C -1.522 4.379 0.169
C -0.892 3.011 0.171
C -1.556 1.930 0.505
O -2.169 0.985 0.808
C 0.742 -0.480 -0.015
C 0.186 -1.304 0.844
N 0.622 -2.611 1.141
C -0.457 -3.561 1.359
P 2.068 -3.132 0.389
C 1.288 0.374 -0.845
C 0.864 0.557 -2.274
H -2.569 4.328 0.455
H -1.015 5.041 0.868
H -1.469 4.829 -0.822
H -0.680 -0.983 1.411
H -1.219 -3.103 1.990
H -0.924 -3.874 0.419
H -0.070 -4.442 1.866
H 2.185 -4.337 1.116
H 1.553 -3.803 -0.760
H 2.114 0.988 -0.495
H 0.145 2.862 -0.089
H 0.055 -0.123 -2.527
H 0.522 1.580 -2.445
H 1.700 0.376 -2.949

Changing bonds at start, saddle and product (Å; atoms numbered as listed): O4–C5 1.41, 2.02, 3.36; C10–H22 1.09, 1.32, 2.84; C2–H22 2.98, 1.46, 1.08